Lowest calculated barriers found (gas phase, electronic energies; products apart; closed-shell steps only)

reaction, barrier, reaction energy (eV)
C=C(O)C(=O)/C(=N\C)NC >> C/N=C(/NC)C1(O)CC1=O  1.73 ± 0.03  +1.41 ± 0.03
C=C(O)C(=O)/C(=N\C)NC >> C/[NH+]=C1/C([O-])=C(O)CN1C  1.93 ± 0.03  +0.09 ± 0.03
C=C(O)C(=O)/C(=N\C)NC >> C=NC(=[NH+]\C)/C([O-])=C(\C)O  2.19 ± 0.09  +0.67 ± 0.03
C=C(O)C(=O)/C(=N\C)NC >> C/N=C(/NC)C(=O)C(C)=O  3.00 ± 0.03  -0.10 ± 0.03
C=C(O)C(=O)/C(=N\C)NC >> C=C(O)C=O.CN=C=NC  4.08 ± 0.03  +1.04 ± 0.03
C[C@H]1[C@H]2N[Si@@H]12 >> CC1C[NH+]=[Si-]1  0.78 ± 0.02  -0.98 ± 0.02
C[C@H]1[C@H]2N[Si@@H]12 >> C/C=[SiH]\C=N  1.92 ± 0.02  +0.42 ± 0.02
CC(=O)CCSSCS(C)(=O)=O >> CC(=O)CCSSC=S(C)(=O)O  2.48 ± 0.04  +1.67 ± 0.04
CC(=O)CCSSCS(C)(=O)=O >> C=S(=O)(O)CSSCCC(C)=O  2.73 ± 0.04  +1.99 ± 0.04
CC(=O)CCSSCS(C)(=O)=O >> C=C(O)CCSSCS(C)(=O)=O  3.14 ± 0.04  +0.57 ± 0.04
CC(=O)CCSSCS(C)(=O)=O >> CC(=O)CC=S.CS(=O)(=O)CS  3.29 ± 0.04  +1.26 ± 0.04
CC(=O)CCSSCS(C)(=O)=O >> C=S(C)(=O)OSSCCC(C)=O  3.35 ± 0.09  +2.42 ± 0.04
CC(=O)CCSSCS(C)(=O)=O >> CC(=O)CCSSS1(C)(=O)CO1  3.84 ± 0.04  +2.79 ± 0.04